Calculated start, saddle point and product (gas phase, electronic energies; from a machine-learned potential, ±0.6 kcal/mol)

C#CCc1cc(N)n[nH]1 → C#CCc1cc(N)[nH]n1 ([1,5] hydrogen shift)

Start (Å)
C -1.02 0.80 0.45
C -0.03 0.25 -0.34
N 0.18 -0.99 0.13
N -0.60 -1.30 1.20
C -1.34 -0.22 1.38
C 0.70 0.80 -1.52
C 1.88 0.00 -1.87
C 2.84 -0.68 -2.14
N -2.33 -0.19 2.35
H -1.47 1.77 0.35
H 0.87 -1.64 -0.19
H 0.03 0.84 -2.38
H 1.01 1.83 -1.31
H 3.69 -1.26 -2.38
H -2.21 -0.94 3.02
H -2.39 0.70 2.83

Saddle point (Å), 50.8 kcal/mol above the start
C -0.95 0.73 0.45
C -0.06 0.12 -0.42
N 0.15 -1.17 -0.09
N -0.62 -1.39 1.16
C -1.21 -0.21 1.44
C 0.57 0.71 -1.65
C 1.74 -0.00 -2.12
C 2.72 -0.59 -2.53
N -2.04 -0.10 2.54
H -1.35 1.73 0.38
H 0.61 -1.40 1.03
H -0.18 0.74 -2.45
H 0.83 1.75 -1.44
H 3.57 -1.11 -2.89
H -1.90 -0.84 3.21
H -2.05 0.81 2.96

Product (Å), 4.3 kcal/mol from the start
C -0.78 0.80 0.53
C -0.02 0.11 -0.45
N 0.21 -1.14 -0.10
N -0.41 -1.28 1.09
C -1.01 -0.14 1.51
C 0.46 0.67 -1.75
C 1.62 -0.02 -2.31
C 2.58 -0.56 -2.79
N -1.73 -0.12 2.71
H -1.10 1.83 0.53
H -0.43 -2.17 1.54
H -0.35 0.65 -2.48
H 0.71 1.73 -1.61
H 3.42 -1.05 -3.21
H -1.15 -0.29 3.52
H -2.20 0.76 2.84

Changing bonds at start, saddle and product (Å; atoms numbered as listed): N3–H11 1.00, 1.24, 2.04; N4–H11 2.05, 1.23, 1.00